Computed reactions, easiest found (electronic energies, gas phase; relative to separate molecules; products apart, ions in contact; closed-shell steps only; from a machine-learned potential)

reaction, barrier, reaction energy (kcal/mol)
C#CCNC(=S)NC(C)C>>C#CC/N=C(/S)NC(C)C,38.5 ± 0.7,17.0 ± 0.7
C#CCNC(=S)NC(C)C>>C=C=CSC(=N)NC(C)C,43.2 ± 0.7,5.2 ± 0.7
C#CCNC(=S)NC(C)C>>C#CC/N=C(\[S-])[NH2+]C(C)C,44.7 ± 0.7,22.4 ± 0.7
C#CCNC(=S)NC(C)C>>CC(C)NC1=NCC=CS1,71.1 ± 0.7,-23.9 ± 0.7
C/C=C\CNPC>>C=CCC.CP=N,39.2 ± 0.6,18.7 ± 0.5
C/C=C\CNPC>>CC1CCNP1C,52.5 ± 0.5,-23.4 ± 0.5
C/C=C\CNPC>>C=CC=C.CPN,57.5 ± 0.5,14.4 ± 0.5
C/C=C\CNPC>>C/C=C\CN.C=P,58.2 ± 0.5,33.6 ± 0.5
C/C=C\CNPC>>CCC1CN1PC,75.7 ± 0.5,9.8 ± 0.5
C/C=C\CNPC>>C=CC(C)C.N=P,93.4 ± 0.5,26.1 ± 0.5
C=C(CC)OC(O)SCl>>CCC(C)=O.O=CSCl,32.3 ± 0.6,-6.9 ± 0.6
C=C(CC)OC(O)SCl>>C=C(CC)OC=O.SCl,35.4 ± 0.6,4.3 ± 0.6
C=C(CC)OC(O)SCl>>C=C(O)CC.O=CSCl,43.8 ± 0.6,4.7 ± 0.6
C=C(CC)OC(O)SCl>>C#CCC.OC(O)SCl,80.5 ± 0.6,31.6 ± 0.7
C=CC1(C)ONC1=O>>C=CC(C)=O.N=C=O,40.7 ± 2.1,-45.9 ± 0.6
C=CC1(C)ONC1=O>>C=C/C(C)=C(/[O-])[NH+]=O,45.5 ± 2.1,20.4 ± 2.1
C=CC1(C)ONC1=O>>C/C=C(/C)ON=C=O,60.4 ± 0.7,0.9 ± 0.6
C=CC1(C)ONC1=O>>C=CC1(C)ON=C1O,66.6 ± 0.6,8.4 ± 0.6
COC(=O)NC(=S)NS>>COC(=O)/N=C(/S)NS,35.8 ± 0.6,12.7 ± 0.6
COC(=O)NC(=S)NS>>COC(=O)N/C(S)=N\S,37.7 ± 0.6,12.8 ± 0.6
COC(=O)NC(=S)NS>>CO/C(O)=N\C(=S)NS,54.2 ± 0.6,24.6 ± 0.6
COC(=O)NC(=S)NS>>CO/C([O-])=N/C(=S)[NH2+]S,55.0 ± 0.6,36.3 ± 0.6
COC(=O)NC(=S)NS>>CO.O=C=NC(=S)NS,59.0 ± 0.6,32.0 ± 0.6
C=C(C)NC(=S)NF>>C=C(C)N/C(S)=N\F,30.5 ± 0.6,4.1 ± 0.6
C=C(C)NC(=S)NF>>C=C(C)/N=C(/S)NF,42.9 ± 0.6,14.6 ± 0.6
C=C(C)NC(=S)NF>>C=C(C)[NH2+]/C([S-])=N/F,45.6 ± 0.6,23.3 ± 0.6
C=C(C)NC(=S)NF>>C=C(C)/N=C(\[S-])[NH2+]F,48.0 ± 0.6,32.9 ± 0.6
C=C(C)NC(=S)NF>>CC(C)=[NH+]/C([S-])=N/F,55.4 ± 0.6,11.9 ± 0.6
C=C(C)NC(=S)NF>>CC(C)=NC(=S)NF,70.2 ± 0.6,2.8 ± 0.6
CONC(=S)Nc1ccc(OC)cc1>>C=O.COc1ccc(NC(=N)S)cc1,41.6 ± 1.0,-11.2 ± 1.0
CONC(=S)Nc1ccc(OC)cc1>>CO/N=C(\[S-])[NH2+]c1ccc(OC)cc1,46.8 ± 1.0,25.5 ± 1.0
CC1(O)OCC=C1C(S)=C=O>>CC(=O)/C(=C\CO)C(S)=C=O,43.9 ± 0.8,8.7 ± 0.8
CC1(O)OCC=C1C(S)=C=O>>CC1(O)OCC=C1C(=S)C=O,57.1 ± 2.2,0.9 ± 0.8
CC1(O)OCC=C1C(S)=C=O>>Cc1occc1C(S)=C=O.O,61.6 ± 0.8,3.1 ± 0.8
CC1(O)OCC=C1C(S)=C=O>>C[C@@]12OCC=C1[C@H](S)C(=O)O2,66.8 ± 0.8,-15.7 ± 0.8
CC1(O)OCC=C1C(S)=C=O>>C[C@@]1(O)OC[C@H]2C(=O)C(=S)[C@H]21,73.1 ± 2.2,0.1 ± 0.8
CC1(O)OCC=C1C(S)=C=O>>CC12OCCC1=C(S)C(=O)O2,73.7 ± 0.8,-23.4 ± 0.8
CC1(O)OCC=C1C(S)=C=O>>C.O=C=C(S)c1ccoc1O,74.6 ± 0.8,13.1 ± 0.8
CCC(OC)P(C)S>>CCCOC.CP=S,61.8 ± 0.6,18.0 ± 0.6
CCC(OC)P(C)S>>CC/C(OC)=P/C.S,71.8 ± 0.6,32.9 ± 0.6
CCC(OC)P(C)S>>C.CCC(OC)P=S,77.4 ± 0.6,16.3 ± 0.6
CCC(OC)P(C)S>>C=O.CCCP(C)S,82.1 ± 2.1,8.2 ± 0.6
CCC(OC)P(C)S>>COCC(C)P(C)S,106.4 ± 2.1,-0.6 ± 0.6
C=CC(=C=CO)C(O)=C=O>>C=CC1=C(O)C(=O)/C1=C\O,10.6 ± 0.4,-35.0 ± 0.4
C=CC(=C=CO)C(O)=C=O>>C=C/C(C#CO)=C(\O)C=O,36.1 ± 0.5,-15.7 ± 0.4
C=CC(=C=CO)C(O)=C=O>>C=C/C(=C/C=O)C(O)=C=O,66.7 ± 0.4,-31.4 ± 0.4
C=C=NCC.OC12CN1C2>>CC/N=C(/C)OC12CN1C2,25.8 ± 0.8,-32.0 ± 0.7
C=C=NCC.OC12CN1C2>>CCN[C]COC12CN1C2,39.3 ± 0.7,5.7 ± 0.7
C=C=NCC.OC12CN1C2>>CC/N=C1/CCN2CC12O,59.5 ± 0.9,-61.5 ± 0.7
C=C=NCC.OC12CN1C2>>CC/N=C/COC12CN1C2,66.0 ± 0.7,-20.9 ± 0.7
C=C=C=NSS.N=NCCCO>>C=C(/C=N\SS)N/N=C/CCO,38.2 ± 0.8,-49.0 ± 0.8
C=C=C=NSS.N=NCCCO>>CC(=C=NSS)N/N=C/CCO,38.4 ± 0.8,-36.3 ± 0.8
C=C=C=NSS.N=NCCCO>>C=C=C=N[S-].N#[N+]CCCO.S,52.4 ± 2.2,24.4 ± 2.2
C=C=C=NSS.N=NCCCO>>CC(=C=NSS)OCCCN=N,56.7 ± 0.8,-25.8 ± 0.8